Calculated reactions (gas phase, electronic energies; products apart; closed-shell steps only)

NSC1=N[CH2:1][CH2:2]1 → NSC(N=[CH2:1])=[CH2:2] (ring opening): broken C1–C2; activation energy 36 ± 1 kcal/mol; energy change 2 ± 1 kcal/mol

C1C([S:2][NH2:1])=N[CH2:3]1 → C1C(=[S:2])N=[CH:3]1.[NH3:1] (loss of ammonia): broken N1–S2, C3–H4; formed N1–H4; activation energy 75 ± 1 kcal/mol; energy change 12 ± 1 kcal/mol

NSC1=[N:1][CH2:2]C1 → NSC1=[NH+:1][CH-:2]C1 ([1,2] hydrogen shift): broken C2–H3; formed N1–H3; activation energy 83 ± 1 kcal/mol; energy change 41 ± 1 kcal/mol

* * *

CC/C(=C/[CH:2]1[SiH2]C[CH2:3]1)[SH:1] → CCC(/C=[CH:2]/[SiH2]C[CH3:3])=[S:1] (rearrangement): broken S1–H4, C2–C3; formed C3–H4; activation energy 52 ± 1 kcal/mol; energy change -7 ± 1 kcal/mol

CC/C([SH:1])=[CH:2]/C1CC[SiH2]1 → CCC(=[S:1])[CH2:2]C1CC[SiH2]1 (rearrangement): broken S1–H3; formed C2–H3; activation energy 52 ± 1 kcal/mol; energy change -1 ± 1 kcal/mol

CC/C(S)=[CH:1]/[CH:2]1CC[SiH2:3]1 → CCC(S)=[C:1]=[CH:2]CC[SiH3:3] (rearrangement): broken C1–H4, C2–Si3; formed Si3–H4; activation energy 59 ± 2 kcal/mol; energy change 18 ± 1 kcal/mol

* * *

CSC[CH:1]([NH2:2])[CH2:3]NN → CSC[CH:1]=[NH:2].NN[CH3:3] (fragmentation): broken C1–C3, N2–H4; formed C3–H4; activation energy 107 ± 1 kcal/mol; energy change 19 ± 1 kcal/mol

* * *

C[C:3](C(CN)/[CH:2]=C/[CH3:1])=[S:4] → C[C@:3]1([SH:4])[C@@H](CN)[C@H:2]1C=[CH2:1] (rearrangement): broken C1–H5; formed C2–C3, S4–H5; activation energy 41 ± 1 kcal/mol; energy change 11 ± 1 kcal/mol

CC(=S)[CH:2](/C=[CH:1]/C)[CH2:3][NH2:4] → CC(=S)/[CH:2]=C/[CH2:1]C.[CH2:3]=[NH:4] (fragmentation): broken C2–C3, N4–H5; formed C1–H5; activation energy 46 ± 1 kcal/mol; energy change 18 ± 1 kcal/mol

C/C=C/[CH:1](CN)C(C)=[S:2] → C/C=C/[C:1](CN)=C(\C)[SH:2] ([1,3] hydrogen shift): broken C1–H3; formed S2–H3; activation energy 57 ± 1 kcal/mol; energy change -1 ± 1 kcal/mol

CC([CH:3](CN)/[CH:2]=[CH:1]/C)=[S:4] → CC1=[C:3](CN)[CH2:2][CH:1](C)[S:4]1 (rearrangement): broken C3–H5; formed C1–S4, C2–H5; activation energy 58 ± 1 kcal/mol; energy change -19 ± 1 kcal/mol